Calculated relative energies of isomers, eV (gas phase, no zero-point energy; best shapes found; ±0.03 eV)

C=CC/C=C\F < F/C=C\C1CC1 < FCC1C=CC1 < C=C1CC1CF
0.00, 0.20, 0.30, 0.67

---

C#CC1CCN=C1C < C=C1[C@@H]2CC=N[C@]12C < C#C/C(C)=C(\C)N=C < C=C=CCCN=C=C < C#CCCCN=C=C
0.00, 0.28, 0.82, 1.26, 1.28

---

CC[C@@H]1CC(=O)[C@H](NC)S1 ≈ CC[C@@H]1CC(=O)[C@@H](NC)S1 < C/C=C\SC(NC)C(C)=O < CN/C=C(\O)CC(C)C=S < C=C(O)C(NC)S/C=C\C
0.00, 0.00, 0.67, 1.04, 1.08

---

C=C(C)[C@@](C)(O)[C@@H](F)NC=O < C[C@@H]1CO[C@H]2N[C@H](F)[C@]1(C)O2 < CC1(C)O[C@H]2N[C@H](F)[C@]1(C)O2 < C=C(C)[C@@]1(C)O[C@@H](O)N[C@@H]1F ≈ C=C(C)[C@@](C)(OC=O)[C@H](N)F < C=C(C)[C@@](C)(O)[C@@H](F)/N=C/O < C=C(C)[C@@](C)(O)[C@@H](F)/N=C\O < C=C(C)/C(C)=C(\F)NC(O)O
0.00, 0.01, 0.06, 0.30, 0.30, 0.59, 0.61, 0.87

---

C=c1n[nH+][n-]/c1=C/C < CC1CC2=NNN=C21 < CC1CC2=C1N=NN2
0.00, 0.06, 0.24

---

CC1=NCCC[SiH2]1 < C=C1NCCC[SiH2]1 < C=C[SiH2]C(C)N=C
0.00, 0.11, 0.99